Computed reactions, easiest found (electronic energies, gas phase; relative to separate molecules; products apart, ions in contact; closed-shell steps only)

NNCCC=S
1. NNC/C=C/S; activation energy 55.4 ± 0.4 kcal/mol, reaction energy 1.5 ± 0.4 kcal/mol
2. N.N=CCC=S; activation energy 70.2 ± 0.5 kcal/mol, reaction energy -12.5 ± 0.4 kcal/mol  (loss of ammonia)

---

O=C1ON2CCC12
1. C1=NCC1.O=C=O; activation energy 32.8 ± 0.5 kcal/mol, reaction energy -46.3 ± 0.5 kcal/mol  (retro-[2+2] cycloaddition)
2. OC1=C2CCN2O1; activation energy 96.0 ± 0.5 kcal/mol, reaction energy 51.1 ± 0.5 kcal/mol  ([1,3] hydrogen shift)

---

C=CC/C=C\Cl.CN(N)CC=O
1. C=CCCC(Cl)O/C=C/N(C)N; activation energy 44.1 ± 0.8 kcal/mol, reaction energy -10.6 ± 0.8 kcal/mol  (addition)
2. CC(C/C=C\Cl)CN(N)CC=O; activation energy 90.6 ± 0.9 kcal/mol, reaction energy -26.4 ± 0.8 kcal/mol  (addition)
3. NN(CC=O)CCCC/C=C\Cl; activation energy 90.8 ± 0.9 kcal/mol, reaction energy -24.0 ± 0.8 kcal/mol  (addition)

---

COC(=O)C=C(C)C
1. COC1=CC(C)(C)O1; activation energy 59.9 ± 0.3 kcal/mol, reaction energy 38.1 ± 0.3 kcal/mol  (ring closure (ring of 4))

---

C=CC(O)(CC)C1=CN1
1. C=CC(=O)CC.[C-]1=C[NH2+]1; activation energy 26.7 ± 0.6 kcal/mol, reaction energy 22.1 ± 0.6 kcal/mol
2. CC[C@@]1(O)[C@@H](C)[C@@]12C=N2; activation energy 42.2 ± 0.7 kcal/mol, reaction energy -15.4 ± 0.6 kcal/mol
3. CC[C@@]1(O)[C@H](C)[C@]12C=N2; activation energy 44.8 ± 0.7 kcal/mol, reaction energy -16.2 ± 0.6 kcal/mol
4. C=CC(O)(CC)C1=NC1; activation energy 45.0 ± 0.7 kcal/mol, reaction energy -33.5 ± 0.6 kcal/mol
5. CC[C@@]1(C2=CN2)O[C@@H]1C; activation energy 69.7 ± 0.6 kcal/mol, reaction energy 6.0 ± 0.6 kcal/mol
6. C=CC(=O)C1=CN1.CC; activation energy 91.8 ± 0.6 kcal/mol, reaction energy 9.8 ± 0.6 kcal/mol  (loss of ethane)

---

CC/C=C1/CCOC1Cl
1. C/C=C/C1=COCC1.Cl; activation energy 35.4 ± 0.6 kcal/mol, reaction energy 14.3 ± 0.7 kcal/mol  (loss of hydrogen chloride)
2. C/C=C\C1=COCC1.Cl; activation energy 37.2 ± 0.6 kcal/mol, reaction energy 17.1 ± 0.7 kcal/mol  (loss of hydrogen chloride)
3. CCC/C(=C\Cl)CC=O; activation energy 79.5 ± 2.1 kcal/mol, reaction energy 3.2 ± 0.6 kcal/mol
4. C.C=CC1=C(Cl)OCC1; activation energy 81.9 ± 2.1 kcal/mol, reaction energy 18.5 ± 0.7 kcal/mol  (loss of methane)
5. C/C=C/C(=C/Cl)CCO; activation energy 88.1 ± 0.6 kcal/mol, reaction energy 9.3 ± 0.6 kcal/mol
6. C/C=C\C(=C\Cl)CCO; activation energy 92.3 ± 0.7 kcal/mol, reaction energy 12.4 ± 0.7 kcal/mol

---

C/N=C(\C)[Si@@H](S)[C@@H](C)Cl
1. CN/C(C)=[Si](/S)C(C)Cl; activation energy 46.9 ± 0.6 kcal/mol, reaction energy 17.9 ± 0.6 kcal/mol  ([1,3] hydrogen shift)
2. C/N=C(\C)[C@@H](C)[Si@@H](S)Cl; activation energy 49.4 ± 0.6 kcal/mol, reaction energy -37.1 ± 0.6 kcal/mol
3. C/N=C(\C)[SiH]=S.CCCl; activation energy 55.2 ± 0.6 kcal/mol, reaction energy 22.8 ± 0.6 kcal/mol
4. C=C[SiH](S)/C(C)=N/C.Cl; activation energy 55.5 ± 0.6 kcal/mol, reaction energy 18.9 ± 0.6 kcal/mol  (loss of hydrogen chloride)
5. C/C=[N+](\C)[Si@@H]([S-])[C@@H](C)Cl; activation energy 60.3 ± 0.6 kcal/mol, reaction energy -13.0 ± 0.6 kcal/mol
6. C[CH-]/[N+](C)=[Si](\S)C(C)Cl; activation energy 63.6 ± 0.6 kcal/mol, reaction energy 9.8 ± 0.6 kcal/mol

---

C[C@@H]1NN[C@](S)(Cl)C1=O
1. CC1NNC(=S)C1=O.Cl; activation energy 15.6 ± 0.6 kcal/mol, reaction energy 3.7 ± 0.6 kcal/mol  (loss of hydrogen chloride)
2. CC1NN=C(S)C1=O.Cl; activation energy 23.9 ± 0.6 kcal/mol, reaction energy -1.6 ± 0.6 kcal/mol  (loss of hydrogen chloride)
3. C[C@@H]1N[NH2+][C@]([S-])(Cl)C1=O; activation energy 32.6 ± 0.6 kcal/mol, reaction energy 19.1 ± 0.6 kcal/mol  ([1,3] hydrogen shift)
4. CCNNC1(Cl)SC1=O; activation energy 80.8 ± 0.6 kcal/mol, reaction energy 22.8 ± 0.6 kcal/mol
5. C[C@@H]1N2N[C@](S)(Cl)[C@@]12O; activation energy 89.2 ± 0.6 kcal/mol, reaction energy 36.0 ± 0.7 kcal/mol

---

CC(Br)CN1COCN1
1. Br.C/C=C/N1COCN1; activation energy 58.2 ± 0.7 kcal/mol, reaction energy 20.6 ± 0.7 kcal/mol  (loss of hydrogen bromide)
2. Br.C=CCN1COCN1; activation energy 59.1 ± 0.7 kcal/mol, reaction energy 27.7 ± 0.7 kcal/mol  (loss of hydrogen bromide)
3. BrCCCN1COCN1; activation energy 74.8 ± 0.7 kcal/mol, reaction energy 3.1 ± 0.6 kcal/mol
4. C=NN(CO)CC(C)Br; activation energy 75.3 ± 0.6 kcal/mol, reaction energy 1.6 ± 0.6 kcal/mol
5. C/C=C/N1COC[NH2+]1.[Br-]; activation energy 78.7 ± 0.6 kcal/mol, reaction energy 49.4 ± 0.7 kcal/mol  (loss of bromide)
6. CC(Br)/C=N\COCN; activation energy 81.1 ± 0.6 kcal/mol, reaction energy -9.1 ± 0.6 kcal/mol

---

CNC(S)C(=O)CCN
1. C[NH2+]C([S-])C(=O)CCN; activation energy 26.4 ± 0.6 kcal/mol, reaction energy 10.4 ± 0.6 kcal/mol  ([1,3] hydrogen shift)
2. CN[C@@H]1S[C@@]1(O)CCN; activation energy 40.7 ± 0.6 kcal/mol, reaction energy 7.6 ± 0.6 kcal/mol
3. CN[C@@H](S)[C@]1(O)CCN1; activation energy 55.5 ± 0.6 kcal/mol, reaction energy 14.4 ± 0.6 kcal/mol
4. CNC(S)/C(O)=C/CN; activation energy 57.2 ± 0.6 kcal/mol, reaction energy 8.9 ± 0.6 kcal/mol
5. C=N.NCC/C(O)=C/S; activation energy 67.7 ± 0.6 kcal/mol, reaction energy 23.7 ± 0.6 kcal/mol
6. CN/C(S)=C(\O)CCN; activation energy 76.5 ± 0.7 kcal/mol, reaction energy 6.8 ± 0.6 kcal/mol  ([1,3] hydrogen shift)

---

ClC1=C2OCN2O1.OC1=CN(P)O1
1. O=C1ON(P)[C@@H]1[C@@]1(Cl)ON2CO[C@@H]21; activation energy 2.8 ± 0.9 kcal/mol, reaction energy -94.1 ± 0.9 kcal/mol  (addition)

---

COC(N)C(=O)SC
1. COC(=O)C(N)SC; activation energy 43.4 ± 0.6 kcal/mol, reaction energy -10.2 ± 0.6 kcal/mol
2. CO.CSC(=O)C=N; activation energy 57.8 ± 0.6 kcal/mol, reaction energy 16.8 ± 0.6 kcal/mol  (loss of methanol)
3. CO[C@@H]1N[C@@]1(O)SC; activation energy 62.0 ± 0.6 kcal/mol, reaction energy 30.4 ± 0.6 kcal/mol
4. COC(=S)C(N)OC; activation energy 66.4 ± 0.6 kcal/mol, reaction energy 13.6 ± 0.6 kcal/mol  ([1,3] shift of a group)